Computed reactant, transition state and product (gas phase, electronic energies; from a machine-learned potential, ±0.6 kcal/mol)

C=C[C@H]1CC=C1[C@@H](C)N → C=C/C=C(\C=C)C(C)N (ring opening)

Reactant (Å):
C -1.488 -0.930 -1.959
C -0.489 -1.710 -1.549
C 0.487 -1.371 -0.473
C 1.919 -0.933 -0.953
C 1.674 0.328 -0.159
C 0.433 -0.017 0.220
C -0.605 0.650 1.073
C 0.031 1.258 2.320
N -1.342 1.626 0.260
H -2.137 -1.244 -2.764
H -1.678 0.031 -1.496
H -0.331 -2.673 -2.028
H 0.554 -2.196 0.242
H 1.987 -0.796 -2.032
H 2.738 -1.566 -0.610
H 2.301 1.188 0.042
H -1.330 -0.111 1.377
H 0.554 0.504 2.907
H -0.728 1.724 2.949
H 0.752 2.025 2.032
H -2.019 2.109 0.837
H -0.697 2.328 -0.084

Transition state (Å), 38.0 kcal/mol above it:
C -1.207 -0.690 -2.421
C -0.506 -1.600 -1.736
C 0.003 -1.399 -0.372
C 2.029 -0.735 -0.983
C 1.339 0.390 -0.453
C 0.231 -0.098 0.194
C -0.576 0.518 1.304
C 0.306 1.037 2.435
N -1.448 1.542 0.711
H -1.569 -0.908 -3.415
H -1.434 0.275 -1.990
H -0.350 -2.585 -2.163
H -0.247 -2.226 0.298
H 2.560 -0.707 -1.930
H 2.330 -1.518 -0.305
H 1.635 1.423 -0.599
H -1.237 -0.259 1.696
H 0.902 0.231 2.866
H -0.302 1.477 3.227
H 0.991 1.798 2.061
H -1.991 1.992 1.438
H -0.876 2.267 0.293

Product (Å), at -5.6 kcal/mol:
C -0.732 -1.374 -2.779
C -0.653 -1.944 -1.572
C -0.760 -1.254 -0.282
C 1.791 0.502 -1.200
C 0.556 0.807 -0.801
C -0.273 -0.054 0.069
C -0.530 0.484 1.463
C 0.716 0.337 2.336
N -1.017 1.866 1.372
H -0.667 -1.970 -3.677
H -0.864 -0.307 -2.894
H -0.557 -3.022 -1.518
H -1.309 -1.798 0.482
H 2.363 1.179 -1.819
H 2.248 -0.440 -0.931
H 0.127 1.765 -1.080
H -1.339 -0.105 1.897
H 1.008 -0.709 2.427
H 0.528 0.733 3.334
H 1.550 0.886 1.899
H -1.356 2.160 2.279
H -0.246 2.485 1.148

Changing bonds at start, saddle and product (Å; atoms numbered as listed): C3-C4 1.57, 2.22, 3.23